Computed reactant, transition state and product (gas phase, electronic energies; ±0.7 kcal/mol)

CS(=O)C(O)CC(=O)CC=O → C[S+](O)C(O)CC(=O)/C=C\[O-] ([1,6] hydrogen shift)

21
reactant, positions in Å
C -0.89 0.93 0.33
O -0.99 1.88 -0.66
C -1.26 -0.50 -0.08
C -0.80 -0.91 -1.48
O -1.58 -0.87 -2.40
C 0.62 -1.39 -1.70
S 0.81 0.96 1.11
C 0.24 0.88 2.82
O 1.46 -0.36 0.86
C 1.58 -0.25 -1.86
O 1.25 0.91 -2.01
H -1.57 1.24 1.13
H -0.36 1.67 -1.37
H -2.34 -0.56 -0.10
H -0.86 -1.20 0.65
H 0.64 -1.97 -2.62
H 0.97 -2.00 -0.87
H -0.29 1.79 3.06
H -0.39 0.00 2.94
H 1.13 0.78 3.43
H 2.64 -0.52 -1.88

21
transition state, 27.1 kcal/mol above the reactant
C -0.87 1.00 0.27
O -0.85 2.05 -0.60
C -1.41 -0.33 -0.26
C -0.76 -1.19 -1.36
O -1.49 -2.05 -1.81
C 0.66 -1.16 -1.73
S 0.83 0.78 1.05
C 0.30 0.60 2.74
O 1.30 -0.69 0.79
C 1.45 -0.03 -2.05
O 1.27 1.16 -1.70
H -1.49 1.29 1.12
H -0.14 1.84 -1.25
H -2.42 -0.12 -0.60
H -1.50 -1.02 0.58
H 0.96 -2.06 -2.25
H 1.17 -0.99 -0.28
H -0.08 1.56 3.08
H -0.47 -0.17 2.80
H 1.17 0.32 3.33
H 2.37 -0.27 -2.59

21
product, 25.2 kcal/mol relative to the reactant
C -0.85 1.01 0.21
O -0.79 2.01 -0.73
C -1.36 -0.35 -0.23
C -0.74 -1.28 -1.29
O -1.43 -2.27 -1.51
C 0.52 -1.12 -2.00
S 0.82 0.85 1.05
C 0.23 0.63 2.72
O 1.26 -0.68 0.90
C 1.42 -0.09 -2.02
O 1.45 0.96 -1.27
H -1.49 1.37 1.02
H 0.01 1.79 -1.28
H -2.37 -0.16 -0.60
H -1.48 -0.98 0.65
H 0.70 -1.94 -2.69
H 1.46 -0.86 -0.04
H -0.16 1.60 3.05
H -0.53 -0.14 2.76
H 1.09 0.35 3.33
H 2.24 -0.20 -2.74

Bond lengths, start to saddle to product (Å; atoms in order): C6–H17 1.09, 1.54, 2.19; O9–H17 2.43, 1.12, 0.98


CC(/C=N/O)C(C)(C)Br → Br.CC(C)=C(C)/C=N/O (loss of hydrogen bromide)

21
reactant, positions in Å
C -0.26 -1.53 1.36
C 0.07 -0.15 0.81
C -1.21 0.53 0.41
N -1.56 1.61 1.00
O -2.79 2.06 0.50
C 1.05 -0.15 -0.38
C 0.65 -1.09 -1.51
C 1.29 1.26 -0.90
Br 2.79 -0.80 0.31
H 0.65 -2.08 1.58
H -0.85 -2.11 0.65
H -0.84 -1.43 2.27
H 0.52 0.46 1.59
H -1.85 0.10 -0.36
H -2.94 2.85 1.03
H -0.31 -0.77 -1.92
H 1.39 -1.05 -2.30
H 0.56 -2.12 -1.17
H 2.10 1.26 -1.63
H 0.38 1.63 -1.38
H 1.55 1.93 -0.09

21
transition state, 50.0 kcal/mol above the reactant
C -0.79 -1.65 0.89
C -0.29 -0.28 0.45
C -1.28 0.81 0.67
N -0.93 1.92 1.18
O -2.02 2.78 1.29
C 0.59 -0.19 -0.67
C 1.15 -1.41 -1.29
C 0.85 1.11 -1.31
Br 2.74 -0.02 1.26
H 0.04 -2.31 1.11
H -1.42 -2.11 0.13
H -1.38 -1.54 1.80
H 0.70 -0.05 1.10
H -2.32 0.63 0.41
H -1.64 3.55 1.73
H 0.38 -1.76 -2.00
H 2.06 -1.20 -1.83
H 1.32 -2.20 -0.57
H 1.80 1.11 -1.84
H 0.04 1.27 -2.03
H 0.82 1.92 -0.59

21
product, 13.4 kcal/mol relative to the reactant
C -1.26 -1.82 0.65
C -0.64 -0.52 0.19
C -0.95 0.59 1.10
N -0.05 1.43 1.46
O -0.56 2.40 2.33
C 0.09 -0.37 -0.93
C 0.45 -1.51 -1.83
C 0.61 0.95 -1.42
Br 3.08 2.01 1.51
H -0.74 -2.21 1.53
H -1.26 -2.58 -0.11
H -2.30 -1.65 0.95
H 1.68 1.61 1.35
H -1.94 0.68 1.53
H 0.22 2.92 2.55
H -0.04 -1.39 -2.80
H 1.52 -1.49 -2.02
H 0.20 -2.49 -1.44
H 1.68 1.04 -1.22
H 0.48 1.00 -2.51
H 0.11 1.80 -0.97

Bond lengths, start to saddle to product (Å; atoms in order): C2–H13 1.09, 1.20, 3.36; C6–Br9 1.98, 2.90, 4.53; Br9–H13 2.90, 2.05, 1.46


[SiH3]N=C=C1CCCO1 → [SiH3]/N=C/[C-]1CCC=[O+]1 ([1,4] hydrogen shift)

17
reactant, positions in Å
Si -0.74 2.66 -2.25
N 0.60 1.64 -1.78
C 0.58 0.81 -0.88
C 0.68 -0.13 0.03
C 0.29 -1.57 -0.07
C -0.11 -1.89 1.39
C 0.28 -0.63 2.18
O 1.13 0.14 1.32
H -1.93 2.41 -1.42
H -0.30 4.06 -2.11
H -1.04 2.36 -3.66
H 1.14 -2.18 -0.37
H -0.52 -1.74 -0.78
H -1.18 -2.08 1.48
H 0.42 -2.76 1.76
H -0.60 -0.03 2.43
H 0.84 -0.83 3.08

17
transition state, 70.5 kcal/mol above the reactant
Si -1.05 2.39 -1.76
N 0.32 1.34 -1.57
C 0.52 0.57 -0.62
C 1.43 -0.47 -0.14
C 0.63 -1.77 0.03
C -0.04 -1.58 1.41
C 0.51 -0.25 1.84
O 1.66 -0.01 1.16
H -2.01 2.24 -0.65
H -1.70 2.05 -3.04
H -0.54 3.77 -1.81
H -0.08 -1.90 -0.79
H 1.30 -2.62 0.03
H -1.13 -1.60 1.42
H 0.31 -2.35 2.10
H -0.18 0.56 0.49
H 0.51 0.09 2.87

17
product, 21.3 kcal/mol relative to the reactant
Si -1.00 2.07 -2.61
N -0.56 0.82 -1.50
C 0.01 1.06 -0.37
C 0.30 0.02 0.53
C 0.20 -1.46 0.39
C 0.39 -1.92 1.85
C 1.18 -0.78 2.40
O 0.95 0.31 1.67
H -2.46 2.05 -2.82
H -0.33 1.84 -3.90
H -0.61 3.42 -2.11
H -0.74 -1.77 -0.06
H 1.02 -1.82 -0.24
H -0.57 -1.97 2.37
H 0.88 -2.88 1.95
H 0.28 2.07 -0.02
H 1.51 -0.58 3.41

Bond lengths, start to saddle to product (Å; atoms in order): C7–H16 1.09, 1.71, 3.85; C3–H16 3.61, 1.31, 1.10